Computed barriers for different R in [R]C1=CC1 with hydrogen cyanide (addition) (gas phase, electronic energies; relative to separate molecules; lowest routes found; ±2 kJ/mol)

R = trifluoromethoxy: C#N.FC(F)(F)OC1=CC1 → C=NC1(OC(F)(F)F)C=C1

| R | barrier (kJ/mol) | reaction energy (kJ/mol) |
|---|---|---|
| hydroxy | 170 | -36 |
| 2-oxopropyl | 171 | -18 |
| trifluoromethoxy | 172 | -55 |
| methoxymethyl | 173 | -18 |
| ethyl | 173 | -10 |
| methoxycarbonyl | 174 | -20 |
| dimethylphosphino | 174 | +3 |
| dimethylamino | 176 | -2 |
| oxiranyl | 177 | -16 |
| bromo | 181 | -46 |
| acetyl | 181 | -24 |
| cyclopropyl | 182 | -5 |